Computed barriers for different R in [R]C=CC#N with acetylium ([4+2] cycloaddition) (gas phase, electronic energies; relative to the pair in contact; closed-shell steps only; lowest routes found; ±3 kJ/mol)

R = 2-hydroxyethyl: CC#[O+].N#C/C=C\CCO → CC1=[O+]C(CCO)C=C=N1

R,barrier / kJ/mol,reaction energy / kJ/mol
fluoromethyl,182,173
cyano,241,234
2-hydroxyethyl,166,142
H,176,169
fluoro,186,165